Calculated start, saddle point and product (electronic energies, gas phase; from a machine-learned potential, ±0.6 kcal/mol)

N#COC(O)=C1CC1 → N=C=O.O=C=C1CC1 (loss of isocyanic acid)

13
reactant, positions in Å
N -2.745 -1.251 2.503
C -1.718 -1.183 1.967
O -0.579 -1.081 1.368
C -0.396 0.155 0.682
O -0.932 1.226 1.291
C 0.358 0.160 -0.386
C 1.237 -0.569 -1.296
C 1.009 0.937 -1.437
H -1.864 1.077 1.493
H 2.194 -0.901 -0.921
H 0.781 -1.214 -2.035
H 1.818 1.597 -1.155
H 0.405 1.274 -2.266

13
transition state, 24.6 kcal/mol above the reactant
N -2.500 -0.805 2.518
C -1.683 -1.325 1.828
O -0.793 -1.505 1.014
C -0.575 0.372 0.476
O -1.384 1.009 1.172
C 0.341 0.308 -0.422
C 1.294 -0.446 -1.236
C 1.177 1.056 -1.390
H -2.017 0.354 1.867
H 2.170 -0.834 -0.735
H 0.889 -1.066 -2.021
H 1.965 1.672 -0.984
H 0.684 1.439 -2.273

13
product, -22.5 kcal/mol relative to the reactant
N -1.887 -1.760 1.940
C -1.032 -2.188 1.196
O -0.245 -2.735 0.531
C -0.768 1.180 0.595
O -1.606 1.325 1.407
C 0.143 0.982 -0.283
C 1.022 0.005 -0.976
C 1.083 1.468 -1.317
H -2.119 -0.784 2.028
H 1.831 -0.418 -0.399
H 0.549 -0.664 -1.680
H 1.939 2.030 -0.973
H 0.656 1.785 -2.258

Changing bonds at start, saddle and product (Å; atoms numbered as listed): O3–C4 1.43, 1.96, 3.95; O5–H9 0.97, 1.14, 2.26; N1–H9 2.69, 1.41, 1.01